Lowest calculated barriers found (gas phase, no zero-point energy; reactants and products apart; from a machine-learned potential)

**Cl.O=C1C=C(C2CC2)C(=O)O1**
* O=C1OC(O)(Cl)C=C1C1CC1, Ea = 1.09 ± 0.03 eV; energy change +0.10 ± 0.03 eV  (addition)
* O=C1C=C(C2CC2)C(O)(Cl)O1, Ea = 1.15 ± 0.03 eV; energy change +0.06 ± 0.03 eV  (addition)
* O=C1CC(Cl)(C2CC2)C(=O)O1, Ea = 1.80 ± 0.03 eV; energy change -0.41 ± 0.03 eV  (addition)
* O=C1OC(=O)[C@H](C2CC2)[C@H]1Cl, Ea = 2.34 ± 0.03 eV; energy change -0.31 ± 0.03 eV  (addition)


**N/C=N\O**
* N=C=N.O, Ea = 2.33 ± 0.01 eV; energy change -0.78 ± 0.01 eV  (loss of water)
* [NH2+]=CN[O-], Ea = 2.38 ± 0.01 eV; energy change +0.51 ± 0.01 eV  ([1,2] hydrogen shift)
* N[C]NO, Ea = 2.84 ± 0.01 eV; energy change +1.31 ± 0.01 eV  ([1,2] hydrogen shift)
* [NH3+]/[C-]=N\O, Ea = 3.89 ± 0.01 eV; energy change +2.44 ± 0.01 eV  ([1,2] hydrogen shift)


**CNC.O=C1C=C([SiH3])C(=O)O1**
* CN(C)C(=O)/C([SiH3])=C\C(=O)O, Ea = 0.61 ± 0.03 eV; energy change -0.76 ± 0.03 eV
* CN(C)C1(O)C=C([SiH3])C(=O)O1, Ea = 1.09 ± 0.03 eV; energy change -0.38 ± 0.03 eV  (addition)
* CN(C)C1(O)OC(=O)C=C1[SiH3], Ea = 1.18 ± 0.03 eV; energy change -0.37 ± 0.03 eV  (addition)
* CN(C)C1C(=O)OC(O)=C1[SiH3], Ea = 2.66 ± 0.03 eV; energy change -0.10 ± 0.03 eV  (addition)
* CN(C)C1([SiH3])C=C(O)OC1=O, Ea = 2.83 ± 0.04 eV; energy change +0.31 ± 0.03 eV  (addition)